Calculated barriers (gas phase, no zero-point energy; relative to separate molecules; ±1.5 kJ/mol)

Reactions of C=NCO.F

| product | barrier (kJ/mol) |
|---|---|
| OCNCF | 126 |
| CN(F)CO | 331 |